Isomers, calculated energies in kJ/mol (gas phase, no zero-point energy; best shapes found; ±3 kJ/mol)

| isomer | energy |
|---|---|
| CCC(=O)NCCC(=O)S | 0 |
| CCC(=O)NCCC(O)=S | 11 |
| CC/C(O)=N/CCC(=O)S | 60 |
| CCC1=NCCC(O)(S)O1 | 71 |
| CC/C(O)=N/CCC(O)=S | 82 |

---

| isomer | energy |
|---|---|
| SCOCNS | 0 |
| SCNOCS | 96 |
| [S-]C[NH2+]OCS | 208 |